Calculated relative energies of isomers, kcal/mol (gas phase, electronic energies; best shapes found; ±0.6 kcal/mol)

CC1=CSC(C)(C)C1Cl < C=C1C[C@H](S)[C@@H](C)[C@H]1Cl < C=C(C)C(Cl)/C(C)=C\S ≈ C=C(C)[C@H](Cl)[C@H](C)C=S ≈ C=C(C)[C@@H](C=S)[C@@H](C)Cl
0, 8, 23, 23, 23

---

C[C@H]1N[C@@H](S)CSS1 ≈ CSSC(C)NC=S < C/C=N/C(S)CSS < C[C@H]1[NH2+][C@@H]([S-])CSS1
0, 0, 15, 19

---

O=C(Cl)C1=C(F)C=CC1 < O=C(Cl)C1=C(F)CC=C1 ≈ O=C(Cl)C1=CCC=C1F
0, 3, 3

---

CN1SCCC1CO < C=NC(CO)CCS < CNC(CO)CC=S < CNSCC/C=C/O
0, 3, 7, 11